Computed reactions, easiest found (electronic energies, gas phase; products apart; ±0.7 kcal/mol)

From C#CCCCOP(=O)(O)O

| product | barrier (kcal/mol) | reaction energy (kcal/mol) | kind |
|---|---|---|---|
| C=C=CCCOP(=O)(O)O | 45 | +2 |  |
| C=C=C.C=COP(=O)(O)O | 63 | +27 |  |
| C#CCCC=O.O=[PH](O)O | 96 | +40 |  |